Calculated reactions, lowest barriers found (electronic energies, gas phase; products apart; machine-learned potential, ±0.7 kcal/mol)

Reactions of COCCC/C(=C/N)SS

| product | barrier (kcal/mol) | reaction energy (kcal/mol) | kind |
|---|---|---|---|
| COCCCC(C=N)SS | 39.2 | 4.8 |  |
| COCCCC(=S)C=N.S | 40.1 | 22.6 | loss of hydrogen sulfide |